Computed reactant, transition state and product (gas phase, electronic energies; from a machine-learned potential, ±0.5 kcal/mol)

Fc1cc[nH]c1 → FC1=CCN=C1 ([1,5] hydrogen shift)

Reactant (Å):
F 0.515 -2.405 -0.180
C 0.218 -1.104 -0.093
C -0.400 -0.485 1.014
C -0.517 0.844 0.679
N 0.005 1.020 -0.569
C 0.466 -0.175 -1.066
H -0.717 -0.955 1.927
H -0.928 1.667 1.233
H 0.049 1.894 -1.056
H 0.918 -0.266 -2.035

Transition state (Å), 47 kcal/mol above it:
F 1.189 -1.969 -0.384
C 0.446 -0.882 -0.197
C 0.583 0.311 -0.889
C -0.385 1.157 -0.335
N -1.138 0.453 0.681
C -0.553 -0.761 0.762
H 1.279 0.535 -1.676
H -0.794 2.073 -0.727
H -0.278 1.361 0.934
H -0.841 -1.473 1.516

Product (Å), at +12 kcal/mol:
F 1.096 -2.032 -0.435
C 0.450 -0.895 -0.194
C 0.690 0.319 -0.697
C -0.340 1.208 -0.078
N -1.162 0.374 0.803
C -0.689 -0.817 0.717
H 1.458 0.609 -1.393
H -0.992 1.676 -0.819
H 0.099 2.012 0.515
H -1.103 -1.651 1.268

Bond lengths, start to saddle to product (Å; atoms in order): N5-H9 1.00, 1.28, 2.09; C4-H9 2.11, 1.29, 1.09